Retro-[2+2] cycloaddition, calculated (gas phase, no zero-point energy; products apart; closed-shell steps only; machine-learned potential)

(reaction energy, barrier; kJ/mol)
- O=C1OC(=S)O1 → O=C=O.O=C=S: -209 ± 2, 62 ± 2
- C[C@H](Cl)[C@@]1(C)BON1C=O → B=O.C/C(=N\C=O)C(C)Cl: -148 ± 3, 127 ± 3
- NC1CC(=O)C1=S → C=CN.O=C=C=S: 183 ± 9, 168 ± 2
- O=C1C(=S)[C@H]2CS[C@@H]12 → C=S.O=C1C=CC1=S: 113 ± 2, 208 ± 9
- CSCC1(F)CCO1 → C=C.CSCC(=O)F: -2 ± 2, 256 ± 2
- O=C=C1C(=O)CC1Cl → C=C=O.O=C=C=CCl: 176 ± 2, 263 ± 2
- C[C@H]1[C@H]2SC(=O)[C@@H]12 → CC1C=C1.O=C=S: 98 ± 2, 281 ± 2
- F[C@H]1CO[C@@H]1Br → C=CF.O=CBr: 6 ± 2, 282 ± 9
- C[C@H]1[C@@H](C)C[C@H]1O → C/C=C\O.C=CC: 83 ± 1, 283 ± 8
- N[C@H]1CC[C@@H](C2CCC2)C1=O → C=C.C=C[C@@H]1CC[C@H](N)C1=O: 99 ± 3, 288 ± 9
- C[C@H]1[C@@H](C)C[C@H]1O → C/C=C\C.C=CO: 83 ± 1, 292 ± 8
- C=C1OCC1(C)CCl → C=C=C(C)CCl.C=O: 117 ± 2, 336 ± 2